[R]C=CC=C with methanethiol (addition): calculated barriers for 5 substituents R (gas phase, electronic energies; relative to separate molecules; lowest routes found; ±2 kJ/mol)

R = silyl: C=C/C=C/[SiH3].CS → CSC/C=C\C[SiH3]

| R | barrier relative to R = H (kJ/mol) | reaction energy (kJ/mol) |
|---|---|---|
| H | 0 | -85 |
| silyl | +3 | -80 |
| cyclobutyl | +12 | -73 |
| hydroxymethyl | +14 | -78 |
| cyclopropyl | +16 | -69 |
(R = H: 134 kJ/mol)